Isomers by computed energy, kcal/mol (gas phase, no zero-point energy; best shapes found; machine-learned potential, ±0.5 kcal/mol)

NC1=C(O)CCBC1 < CC1(N)BCC=C1O < [NH2+]=C1C[BH2-]CC=C1O
0.0, 9.8, 18.3

---

P=C(Cl)/C=C\Cl < PC(Cl)=C=CCl < PC#CC(Cl)Cl < C#CC(P)(Cl)Cl < PC1=C(Cl)C1Cl
0.0, 15.1, 15.4, 22.5, 25.1

---

NC1=CCBS1 < [NH2+]=C1C=[BH-]CS1 < [NH2+]=C1S[BH-]2CC21 < N=C1[SH+][BH-]2CC21
0.0, 5.7, 16.8, 50.2

---

C=C(C)/C=C(/C)F < C=C(C)/C(F)=C/C < C=CC(F)=C(C)C < CC1=C(F)C(C)C1
0.0, 0.1, 1.3, 9.2

---

O=C1CC=CC1[SiH3] < O=C/C=C\C=C\[SiH3] < O=C=C/C=C\C[SiH3] < [SiH3]C1C=CC=CO1 < [SiH3][C@@H]1C=C[C@H]2O[C@@H]12 < O=C[C@@H]1C=C[C@@H]1[SiH3]
0.0, 19.5, 20.0, 22.8, 29.6, 33.9

---

CC(=C=C=NO)C1=CCS1 < C=C(C#CNO)C1=CCS1 < C=CC(=S)C(=C)C#CNO < C/C(C#CNO)=C1\C=CS1 < C=C(C1=CCS1)C1=CN1O
0.0, 7.9, 8.3, 8.6, 23.9